Calculated start, saddle point and product (gas phase, no zero-point energy; from a machine-learned potential, ±3 kJ/mol)

C[Si]1(C)CC=CCC1Cl → C[Si](C)(Cl)C1CC=CC1

22
reactant, positions in Å
C 0.622 -1.772 -1.806
Si 0.378 -0.379 -0.598
C 1.199 1.188 -1.182
C 0.938 -0.817 1.136
C 0.231 0.002 2.188
C -0.847 0.778 2.028
C -1.625 1.042 0.763
C -1.446 -0.041 -0.291
Cl -2.285 0.441 -1.811
H 0.234 -1.501 -2.788
H 1.682 -2.007 -1.916
H 0.110 -2.677 -1.477
H 1.129 1.970 -0.425
H 2.257 1.018 -1.389
H 0.732 1.556 -2.095
H 2.018 -0.675 1.237
H 0.767 -1.882 1.328
H 0.649 -0.048 3.188
H -1.212 1.303 2.905
H -2.683 1.151 1.009
H -1.316 2.004 0.342
H -1.943 -0.955 0.037

22
transition state, 213 kJ/mol above the reactant
C 0.578 -1.756 -1.876
Si 0.104 -0.244 -0.917
C 1.097 1.304 -1.145
C 0.764 -0.814 0.985
C 0.409 0.093 2.115
C -0.701 0.834 2.162
C -1.692 0.907 1.009
C -1.368 -0.207 0.089
Cl -1.764 0.400 -2.355
H 0.578 -1.544 -2.943
H 1.563 -2.116 -1.579
H -0.146 -2.551 -1.696
H 0.760 2.076 -0.452
H 2.152 1.115 -0.945
H 0.986 1.685 -2.157
H 1.840 -0.801 0.784
H 0.498 -1.849 1.206
H 1.089 0.156 2.959
H -0.932 1.440 3.029
H -2.710 0.838 1.390
H -1.585 1.866 0.498
H -1.928 -1.130 0.220

22
product, -123 kJ/mol relative to the reactant
C 0.369 -1.660 -2.119
Si -0.261 -0.089 -1.357
C 0.938 1.310 -1.596
C 0.543 -0.778 1.295
C 0.284 -0.122 2.625
C -0.688 0.788 2.553
C -1.251 0.907 1.161
C -0.676 -0.338 0.441
Cl -2.010 0.430 -2.336
H 0.635 -1.511 -3.165
H 1.255 -2.012 -1.589
H -0.389 -2.442 -2.071
H 0.529 2.250 -1.227
H 1.873 1.117 -1.068
H 1.167 1.436 -2.654
H 1.497 -0.425 0.888
H 0.618 -1.864 1.362
H 0.858 -0.344 3.513
H -1.013 1.411 3.374
H -2.339 0.919 1.138
H -0.920 1.847 0.706
H -1.427 -1.130 0.506

Bond lengths, start to saddle to product (Å; atoms in order): Si2-C4 1.87, 2.09, 2.86; C8-Cl9 1.80, 2.55, 3.18; Si2-Cl9 3.04, 2.44, 2.07; C4-C8 2.88, 2.39, 1.55